Easiest reactions found, calculated (electronic energies, gas phase; closed-shell steps only; ±2 kcal/mol)

From C/C=N/N=C(/C=N)CS

| product | reaction energy (kcal/mol) | barrier (kcal/mol) |
|---|---|---|
| CC=[N+]=NC(C=N)C[S-] | 55.1 | 62.5 |